Calculated relative energies of isomers, kcal/mol (gas phase, no zero-point energy; best shapes found; machine-learned potential)

CP(F)CS  0.0
C=P(C)(F)S  7.0 ± 0.3
CP(S)CF  14.7 ± 0.3

---

CC1=C(C)C(C)NS1  0.0
CC(=N)C(C)C(C)=S  0.1 ± 0.6
CC1=C(C)C(C)(N)S1  0.6 ± 0.6
C=C1NS[C@@H](C)[C@H]1C  4.9 ± 0.6

---

OP(Cl)C(F)=C=C=S  0.0
O=P/C(=C/F)C(=S)Cl  1.8 ± 0.6
OP1=C(F)C=1C(=S)Cl  19.0 ± 0.6
[OH+]=PC(F)=C=C([S-])Cl  45.3 ± 2.1

---

FC1(Cl)CN=C1Cl  0.0
C=N/C(Cl)=C(\F)Cl  6.8 ± 0.5
FC(Cl)=C=NCCl  18.0 ± 0.5